Computed reactions and their energies (electronic energies, gas phase; products apart, ions in contact; closed-shell steps only; from a machine-learned potential)

# C=C1CC(=C=S)NCO1
1. C=NC(=C=S)CC(C)=O; reaction energy -23 ± 3 kJ/mol
2. C=C1CC(C=S)=NCO1; reaction energy -57 ± 3 kJ/mol
3. C=NC(=C=S)CC(=C)O; reaction energy 16 ± 3 kJ/mol
4. C=C1C=C(C=S)NCO1; reaction energy -88 ± 3 kJ/mol


# O=C=C=C=C(O)/C=C\C1OS1
1. O=C=CC(=S)C(=O)/C=C\C=O; reaction energy -299 ± 3 kJ/mol
2. O=C=C=C/C(O)=C\C=C1\OS1; reaction energy -43 ± 3 kJ/mol
3. O=C1C#CC(O)=C[C@H]1[C@H]1OS1; reaction energy 28 ± 3 kJ/mol
4. O=C1C=C1C(=O)/C=C\C1OS1; reaction energy -24 ± 3 kJ/mol
5. O=CC#CC(=O)/C=C\C1OS1; reaction energy -50 ± 3 kJ/mol


# C#CN(CO)OCC
1. C=C=NCO.CC=O; reaction energy -174 ± 2 kJ/mol
2. C=C=NOCC.C=O; reaction energy 13 ± 2 kJ/mol


# COC1CCN=CS1
1. C=COC.C=NC=S; reaction energy 181 ± 2 kJ/mol
2. [C-]#[N+]CCC(S)OC; reaction energy 82 ± 2 kJ/mol
3. CO/C=C/C/N=C\S; reaction energy 90 ± 2 kJ/mol
4. CO/C=N\CCC=S; reaction energy 67 ± 2 kJ/mol
5. C=NCCC(=S)OC; reaction energy 34 ± 2 kJ/mol
6. CO/C=C\CNC=S; reaction energy 42 ± 2 kJ/mol
7. CS/C=N\CCC=O; reaction energy 11 ± 2 kJ/mol


# CCP(Cl)CC1CO1
1. CCP(Cl)/C=C/CO; reaction energy -43 ± 2 kJ/mol
2. CCP(Cl)CCC=O; reaction energy -92 ± 2 kJ/mol
3. CCP(Cl)CC(C)=O; reaction energy -120 ± 2 kJ/mol
4. CC/P=C/C1CO1.Cl; reaction energy 166 ± 2 kJ/mol
5. C/C=P/CC1CO1.Cl; reaction energy 167 ± 2 kJ/mol


# CCOC(Cl)([SiH2]SC)SN
1. CCOC(=S)Cl.CS[SiH2]N; reaction energy -81 ± 3 kJ/mol
2. CC/[O+]=C(\Cl)[SiH2]SC.N[S-]; reaction energy 208 ± 9 kJ/mol
3. C=C.CS[SiH2]C(O)(Cl)SN; reaction energy 65 ± 3 kJ/mol
4. CCO.CS/[SiH]=C(\Cl)SN; reaction energy 133 ± 3 kJ/mol
5. CS[Si@H]1CCO[C@]1(Cl)SN.[H][H]; reaction energy 37 ± 3 kJ/mol